Isomers by computed energy, kcal/mol (gas phase, electronic energies; best shapes found; ±0.6 kcal/mol)

| isomer | energy |
|---|---|
| CC1=NCC(=O)CC1F | 0 |
| C=N[C@]1(C)C(=O)C[C@@H]1F | 27 |
| C=N[C@]1(C)C(O)=C[C@@H]1F | 38 |
| C=[NH+][C@]1(C)C([O-])=C[C@@H]1F | 54 |

| isomer | energy |
|---|---|
| C/C=C(Cl)/C(C)=C/F | 0 |
| CC1=C(Cl)[C@H](C)[C@H]1F | 4 |
| CC1=C(Cl)[C@H]1[C@H](C)F | 31 |

| isomer | energy |
|---|---|
| CC(=O)CCC(=O)NO | 0 |
| CC1(O)CC/C(=N/O)O1 | 7 |
| CC(=O)CC/C(O)=N\O | 8 |
| C/C(O)=C/CC(=O)NO | 9 |
| C=C1CCC(O)(NO)O1 | 19 |

| isomer | energy |
|---|---|
| C/N=C(\Br)C(=O)Cl | 0 |
| C/N=C(\Cl)C(=O)Br | 1 |
| C=[NH+]/C(Cl)=C(/[O-])Br | 16 |
| C=N/C(Cl)=C(/O)Br | 16 |